Computed activation energies (gas phase, electronic energies; closed-shell steps only; from a machine-learned potential)

Start: C[C@H](O)[C@H]1CO1

| product | barrier (kcal/mol) | kind |
|---|---|---|
| CC(O)CC=O | 59.3 ± 2.0 |  |
| C=C(C)O.C=O | 66.4 ± 0.3 | loss of formaldehyde |
| C/C(O)=C/CO | 67.9 ± 0.2 |  |
| C=CC1CO1.O | 72.7 ± 0.2 | loss of water |
| C/C=C1/CO1.O | 84.2 ± 0.2 | loss of water |
| C1CO1.CC=O | 87.9 ± 0.2 | loss of acetaldehyde |

Start: CSC(O)Cc1ccc(C#N)cc1

| product | barrier (kcal/mol) | kind |
|---|---|---|
| CS.N#Cc1ccc(CC=O)cc1 | 50.4 ± 0.9 | loss of methanethiol |
| C=C1C=CC(C#N)=CC1.CSC=O | 60.0 ± 0.9 |  |
| CS.N#Cc1ccc(/C=C/O)cc1 | 65.9 ± 0.9 | loss of methanethiol |
| CS[C@H]1CC2=CC=C(C#N)C[C@@H]2O1 | 87.4 ± 1.0 |  |
| CS[C@H]1C[C@@H]2C=CC(C#N)=C[C@H]2O1 | 92.7 ± 0.9 |  |

Start: OCCC(F)F

| product | barrier (kcal/mol) | kind |
|---|---|---|
| C=CC(F)F.O | 68.2 ± 0.4 | loss of water |
| F.OC/C=C/F | 68.3 ± 0.4 | loss of hydrogen fluoride |
| F.OC/C=C\F | 69.2 ± 0.4 | loss of hydrogen fluoride |
| F.FC1CCO1 | 77.5 ± 0.5 | loss of hydrogen fluoride |
| OCC(F)CF | 91.2 ± 0.4 |  |
| O=CCC(F)F.[H][H] | 94.2 ± 0.4 | loss of hydrogen |
| C=O.CC(F)F | 97.0 ± 0.5 | loss of formaldehyde |